Loss of acetone, calculated (gas phase, no zero-point energy; products apart; closed-shell steps only; ±0.03 eV)

reaction energy, barrier in eV
C=C=C(OC(=N)O)C(C)(C)O>>CC#COC(=N)O.CC(C)=O  0.79  2.31
C[SiH2]C(C)(C)C(C)(C)O>>CC(C)=O.C[SiH2]C(C)C  0.37  3.62
CC(C)(O)C(O)(CNO)N=O>>CC(C)=O.O/N=C(\O)CNO  -0.41  1.34
C=C(S)CC(C)=O>>C=C=S.CC(C)=O  1.03  3.53